Calculated reactions, lowest barriers found (gas phase, electronic energies; products apart; ±0.6 kcal/mol)

**C=CCCC(Cl)CN**
→ C=CC/C=C/CN.Cl: barrier 53.4 kcal/mol   ΔE 20.9 kcal/mol
→ C=CCC/C=C/N.Cl: barrier 56.5 kcal/mol   ΔE 16.7 kcal/mol
→ ClC1CCCCNC1: barrier 61.3 kcal/mol   ΔE -9.8 kcal/mol
→ C=C(Cl)CN.C=CC: barrier 61.6 kcal/mol   ΔE 23.9 kcal/mol
→ C[C@@H]1CC[C@@H](Cl)[C@H]1N: barrier 87.6 kcal/mol   ΔE -17.3 kcal/mol